Loss of carbon monoxide, calculated barrier and reaction energy (gas phase, no zero-point energy; products apart; closed-shell steps only)

(barrier, reaction energy; kcal/mol)
- C=CC(F)N=C=O → C=CC(=N)F.[C-]#[O+]: 91.3 ± 0.5, +7.3 ± 0.5
- O=C(Cl)C1=CN1O → ON=C=CCl.[C-]#[O+]: 29.6 ± 2.1, -23.5 ± 0.5
- C=C(Cl)C(=O)C(=O)C(=O)F → C=C(Cl)C(=O)C(=O)F.[C-]#[O+]: 36.1 ± 0.7, -2.9 ± 0.7
- C=CC(N=C=O)OC(C)=O → C=CC(=N)OC(C)=O.[C-]#[O+]: 90.6 ± 0.8, +13.4 ± 0.7
- COP(C)C(=O)F → COP(C)F.[C-]#[O+]: 30.7 ± 0.5, -16.1 ± 0.5
- C=CC(Cl)(C=O)CCC → C/C=C(\Cl)CCC.[C-]#[O+]: 48.9 ± 0.6, -4.7 ± 0.6